Addition, calculated reaction energy and barrier (gas phase, no zero-point energy; relative to separate molecules; closed-shell steps only; from a machine-learned potential)

reaction energy, barrier in kcal/mol
C1=CCOCC=1.N=C=C1NS1 → N=C(C1=CCOCC1)C1=NS1: -95.5 ± 0.8, -1.2 ± 0.8
Br.ClCc1ccco1 → ClCC1=CCC(Br)O1: -4.2 ± 0.6, 33.5 ± 0.6
CC(=O)NC=O.NN → CC(O)(NN)NC=O: -5.5 ± 0.6, 33.7 ± 0.6
C#CCC=O.O=CO → O=CC/C=C/OC=O: -27.0 ± 0.3, 36.0 ± 0.3
[SiH4].c1coc(-c2ccco2)c1 → [SiH3]C1(c2ccco2)C=CCO1: -2.3 ± 0.8, 38.8 ± 0.8
COCC=O.O=CO → CO/C=C/OC(O)O: 6.6 ± 0.3, 40.9 ± 0.4
COCc1ccco1.Oc1ccccc1 → COCC1=CC[C@H]([C@H]2C=CC=CC2=O)O1: 9.4 ± 0.6, 41.2 ± 0.6
C=CC(=C)C.NC=O → C=CC(=C)CC(N)O: 2.0 ± 0.6, 42.9 ± 0.6
O=CB(O)O.P → OB(O)C(O)P: -13.5 ± 0.4, 45.1 ± 0.5
O=CO.O=Cc1cccs1 → O=COC1C=C(C=O)SC1: 7.5 ± 0.7, 45.7 ± 0.7
O=C[N+](=O)[O-].[SiH4] → [O-]/[N+](=C/O)O[SiH3]: -34.8 ± 0.4, 49.2 ± 0.5
C#CCC=O.Oc1ccccc1 → O=CCC#CC1(O)C=CCC=C1: 13.2 ± 0.5, 56.1 ± 0.6
COCC=O.c1ccncc1 → CO/C=C/OC1C=NC=CC1: 26.2 ± 0.8, 56.6 ± 0.8
C=CC=C.NC(=O)C=O → C=CCCOC(=N)C=O: 0.8 ± 0.6, 59.4 ± 0.6
CSC=O.P → CSCOP: -11.0 ± 0.4, 64.2 ± 0.4